Computed reactions, easiest found (electronic energies, gas phase; reactants and products apart; closed-shell steps only; from a machine-learned potential)

{
 "reactant": "C=C1OC=C1C.CC1=C(P)C1C",
 "reactions_ev": [
  {
   "product": "CC1=C2C[C@]3(C)[C@@H](C)[C@]3(P)[C@H]1O2",
   "barrier": 0.91,
   "reaction_energy": -1.04,
   "error": 0.04,
   "type": "[4+2] cycloaddition"
  }
 ]
}


{
 "reactant": "CCC1=C(CC)C(N)O1",
 "reactions_ev": [
  {
   "product": "CCC(=O)/C(=C/N)CC",
   "barrier": 0.48,
   "reaction_energy": -1.13,
   "error": 0.03,
   "type": "ring opening"
  },
  {
   "product": "CCC#CCC.NC=O",
   "barrier": 2.5,
   "reaction_energy": 0.2,
   "error": 0.03,
   "type": "retro-[2+2] cycloaddition"
  }
 ]
}


{
 "reactant": "C[BH2-]N(C#[S+])CCOC",
 "reactions_ev": [
  {
   "product": "C/[BH-]=N/C#[S+].CCOC",
   "barrier": 2.42,
   "reaction_energy": -1.39,
   "error": 0.03
  },
  {
   "product": "C[BH2-]N(C#[S+])CCCO",
   "barrier": 5.39,
   "reaction_energy": -0.48,
   "error": 0.09
  }
 ]
}